Calculated relative energies of isomers, kcal/mol (gas phase, electronic energies; best shapes found; ±0.6 kcal/mol)

isomer,energy
ClC#C[C@@H]1OP2CC[C@@H]1C2,0.0
O=C(C#CCl)C1CCPC1,16.4
O=C1/C(=C\Cl)C12CCPC2,26.8

isomer,energy
BNC(C)CC(C)=O,0.0
CC1=[NH+][BH2-]C(C)(O)C1,10.8
CC(=O)CC1(C)[BH2-][NH2+]1,20.0
[BH3-]/[NH+]=C(/C)CC(C)=O,23.5
[BH3-]/[NH+]=C(C)\C=C(\C)O,26.0

isomer,energy
CCC1=C(C)CN=C1C,0.0
CCC1=C(C)C/C1=N/C,31.3
C=C(C)C(=C=NC)CC,34.0
CCC(C1=NC1)=C(C)C,41.2
C=C(C)C(C#[N+][CH2-])CC,59.5
C=NC1=C(CC)C1(C)C,61.8

isomer,energy
COB(C)C=C=CSC,0.0
COC(SC)C1=CB1C,38.5
C=BC(=C)C(OC)SC,56.7